[R]CC#N with hydroxylamine (addition): computed barriers against R (gas phase, electronic energies; relative to separate molecules; closed-shell steps only; lowest routes found; machine-learned potential, ±0.6 kcal/mol)

R = isopropenyl: C=C(C)CC#N.NO → C=C(C)CC(=N)ON

| R | barrier relative to R = H (kcal/mol) | reaction energy (kcal/mol) |
|---|---|---|
| methylsulfonyl | -1.9 | -15.9 |
| aminomethyl | -1.8 | -10.7 |
| bromo | -1.6 | -14.5 |
| ethynyl | -1.3 | -14.9 |
| mercapto | -1.2 | -13.9 |
| silyl | -1.1 | -10.4 |
| methoxy | -1.0 | -13.9 |
| hydroxymethyl | -0.9 | -10.9 |
| trifluoromethyl | -0.9 | -13.3 |
| 4-chlorophenyl | -0.8 | -12.5 |
| 2-hydroxyethyl | -0.4 | -8.9 |
| cyclobutyl | -0.4 | -9.4 |
| isopropenyl | -0.3 | -11.4 |
| tert-butyl | -0.1 | -9.0 |
| cyclopropyl | 0.0 | -11.2 |
| H | 0.0 | -10.1 |
| methylsulfinyl | 0.3 | -13.9 |
| dimethylamino | 0.8 | -12.0 |
| amino | 1.2 | -12.8 |
(R = H: 52.0 kcal/mol)